Isomers by computed energy, kcal/mol (gas phase, electronic energies; best shapes found; ±0.6 kcal/mol)

| isomer | energy |
|---|---|
| Oc1ccc(-c2ccc(Cl)cc2)cc1 | 0 |
| O=C1C=CC(c2ccc(Cl)cc2)=CC1 | 19 |
| O=C1C=CC(c2ccc(Cl)cc2)C=C1 | 21 |

---

| isomer | energy |
|---|---|
| C=C1CC(=N)/C1=N\N | 0 |
| C=C1CC(N)=C1N=N | 5 |
| C=C1C=C(N)/C1=N\N | 5 |
| CC1=C(N=N)C(=N)C1 | 7 |

---

| isomer | energy |
|---|---|
| CC(F)C(=O)C=C=O | 0 |
| C/C(F)=C1\CC(=O)O1 | 9 |
| CC1(F)C(=O)C=C1O | 13 |
| CC1(F)C(=O)CC1=O | 14 |
| C/C(F)=C(/O)C=C=O | 16 |

---

| isomer | energy |
|---|---|
| CC[C@@H]1CO[C@@](N)(/C=N/N)C1 | 0 |
| CCC(C)COC(=N)/C=N/N | 2 |
| CCC(CO)CC(=N)/C=N/N | 5 |